Easiest reactions found, calculated (gas phase, no zero-point energy; relative to separate molecules; from a machine-learned potential, ±0.7 kcal/mol)

CSCN=C=S.FB(F)F

| product | barrier (kcal/mol) | reaction energy (kcal/mol) | kind |
|---|---|---|---|
| CSC/N=C(\F)SB(F)F | 41.2 | +27.6 |  |
| CS/C=N/C=[S+]/[B-](F)(F)F | 64.2 | +6.5 | addition |